Lowest calculated barriers found (electronic energies, gas phase; relative to separate molecules; products apart, ions in contact)

reaction, reaction energy, barrier (kcal/mol)
O=C1CSP1SC(F)[SiH3] >> O=C1CSP1SC[SiH2]F  -57.3 ± 0.6  32.3 ± 0.6
O=C1CSP1SC(F)[SiH3] >> C=C=O.FC([SiH3])SP=S  16.4 ± 0.6  43.7 ± 0.6
O=C1CSP1SC(F)[SiH3] >> C=S.O=C=PSC(F)[SiH3]  39.2 ± 0.6  48.5 ± 0.6
Br.COC(=O)OCc1ccco1 >> COC(O)(Br)OCc1ccco1  10.3 ± 0.9  19.1 ± 0.8
Br.COC(=O)OCc1ccco1 >> COC(=O)OCC1(Br)C=CCO1  -3.0 ± 0.8  22.4 ± 0.9
Br.COC(=O)OCc1ccco1 >> COC(=O)OC[C@H]1C=C[C@H](Br)O1  -3.5 ± 0.8  26.0 ± 0.8
Br.COC(=O)OCc1ccco1 >> COC(=O)OCC1=CC(Br)CO1  -3.2 ± 0.8  27.0 ± 0.8
Br.COC(=O)OCc1ccco1 >> COC(=O)OCC1(Br)CC=CO1  -2.7 ± 0.9  29.2 ± 0.8
Br.COC(=O)OCc1ccc(OC)cc1 >> COC(=O)Br.COc1ccc(CO)cc1  13.0 ± 1.1  34.1 ± 1.1
Br.COC(=O)OCc1ccc(OC)cc1 >> COC(=O)OC[C@H]1C=CC(OC)=C[C@@H]1Br  9.3 ± 1.1  34.6 ± 1.1
Br.COC(=O)OCc1ccc(OC)cc1 >> COC(=O)OC[C@@]1(Br)C=C[C@@H](OC)C=C1  19.4 ± 1.1  42.9 ± 1.1
Br.COC(=O)OCc1ccc(OC)cc1 >> COC(=O)OCC1(Br)C=CC(OC)=CC1  10.3 ± 1.1  44.9 ± 1.1
Br.COC(=O)OCc1ccc(OC)cc1 >> COc1ccc(CO)cc1.C[O+]=C=O.[Br-]  76.8 ± 2.3  84.9 ± 2.3
S[C@H]1SCCS[C@@H]1Cl >> S=CC(Cl)SCCS  20.3 ± 0.6  43.1 ± 0.6
S[C@H]1SCCS[C@@H]1Cl >> SC(Cl)C1SCCS1  -0.3 ± 0.6  48.8 ± 0.6
S[C@H]1SCCS[C@@H]1Cl >> S[C@H]1SCC[C@@H]1SCl  2.5 ± 0.6  70.0 ± 0.6
S[C@H]1SCCS[C@@H]1Cl >> C=CS[C@H](S)[C@H](S)Cl  20.4 ± 0.6  80.8 ± 2.1
S[C@H]1SCCS[C@@H]1Cl >> C=CSC(Cl)C(S)S  22.1 ± 0.6  81.5 ± 0.6
S[C@H]1SCCS[C@@H]1Cl >> S=CSCCSCCl  12.4 ± 0.6  84.1 ± 0.6
S[C@H]1SCCS[C@@H]1Cl >> C[C@@H]1S[C@H](S)[C@@H](Cl)S1  -1.7 ± 0.6  96.4 ± 0.6
C=C(N)C(O)OC >> C=C(N)C=O.CO  10.1 ± 0.5  47.2 ± 0.5
C=C(N)C(O)OC >> COC(O)C(C)=N  -4.6 ± 0.5  67.2 ± 0.5
C=C(N)C(O)OC >> C=C(N)C(=O)OC.[H][H]  7.6 ± 0.5  82.4 ± 0.5
C=C(N)C(O)OC >> CC[C@]1(N)O[C@@H]1O  0.8 ± 0.5  82.5 ± 0.5
COC(=O)OCOc1ccccc1.CS >> COC(O)(OCOc1ccccc1)SC  8.2 ± 1.1  43.0 ± 1.1
COC(=O)OCOc1ccccc1.CS >> COC(=O)OCOC1(SC)C=CC=CC1  12.0 ± 1.1  56.1 ± 1.1